COC(=O)C#N with 6 partners: lowest computed barriers found (gas phase, electronic energies; reactants and products apart; ±3 kJ/mol)

| partner | products | barrier (kJ/mol) | reaction energy (kJ/mol) |
|---|---|---|---|
| hydroxylamine | COC(O)(C#N)NO | 146 | -8 |
| methylamine | CNC(=O)OC.[C-]#[NH+] | 117 | -4 |
| methylenetrimethylphosphorane | COC(=O)C1=NP(C)(C)(C)C1 | 19 | -71 |
| methanethiol | COC(O)(C#N)SC | 165 | 4 |
| pyridine | COC(=O)C1=N[C@@H]2C=C[C@H]1C=N2 | 149 | 38 |
| aniline | CO[C@@](O)(C#N)[C@@H]1C=CC=CC1=N | 141 | 90 |